Lowest calculated barriers found (electronic energies, gas phase; products apart, ions in contact; machine-learned potential)

product, barrier, reaction energy (eV)

Start: C=COC(/C=C/S(C)=O)[Si](C)(C)C
CS(=O)C(/C=C/[Si](C)(C)C)CC=O	1.53 ± 0.04	-0.85 ± 0.04


Start: C=COC(C=C)c1ccc(Cl)cc1
O=CCC/C=C/c1ccc(Cl)cc1	1.40 ± 0.04	-0.87 ± 0.04
C/C=C/c1ccc(Cl)cc1.C=C=O	2.03 ± 0.04	0.02 ± 0.04
C=C[C-](/[O+]=C\C)c1ccc(Cl)cc1	2.33 ± 0.04	1.55 ± 0.10
Clc1ccc([C@H]2O[C@@H]3C[C@H]2C3)cc1	2.47 ± 0.10	-0.24 ± 0.04
C=C[C@H]1O[C@@H]2C[C@@H]3C=C1[C@H]2C=C3Cl	2.54 ± 0.04	1.33 ± 0.04
C=C[C@H]1O[C@@H]2C[C@H]3C=C(Cl)[C@@H]2C=C13	3.04 ± 0.04	2.65 ± 0.04
C=CO/C(C=C)=C1\C=CC(Cl)=CC1	4.09 ± 0.04	1.05 ± 0.04


Start: C=COC/C=C/C(C)C
C=CC(CC=O)C(C)C	1.62 ± 0.02	-0.63 ± 0.02
C=C=CC(C)C.CC=O	2.72 ± 0.02	0.73 ± 0.02
C#C.CC(C)/C=C/CO	3.55 ± 0.02	1.47 ± 0.02


Start: C=COC/C=C/c1cccs1
C=CC(CC=O)c1cccs1	1.52 ± 0.03	-0.52 ± 0.03
C=C=O.C=CCc1cccs1	2.21 ± 0.03	0.39 ± 0.03
C=C/C=C1\C=CC=[S+]1.C=C[O-]	2.24 ± 0.09	2.10 ± 0.09
C=C=Cc1cccs1.CC=O	2.61 ± 0.03	0.77 ± 0.03
C1=CC(c2cccs2)CCO1	2.99 ± 0.03	-0.85 ± 0.03


Start: C=COC/C=C\S(C)(=O)=O
CS1(=O)=CC2COC(C2)O1	1.77 ± 0.03	0.72 ± 0.03
CC1OCC=C=S(C)(=O)O1	3.40 ± 0.03	1.69 ± 0.03
C=C1OCCC=S(C)(=O)O1	3.80 ± 0.03	1.46 ± 0.03


Start: C=COC(C)C=C
C/C=C/CCC=O	1.29 ± 0.01	-0.74 ± 0.01
C/C=C\CCC=O	1.53 ± 0.01	-0.69 ± 0.01
C=CC=C.CC=O	1.98 ± 0.01	0.20 ± 0.01
C/C=C/C.C=C=O	2.09 ± 0.01	0.17 ± 0.01
C/C=C\C.C=C=O	2.20 ± 0.01	0.21 ± 0.01
C=C[C-](C)/[O+]=C\C	2.41 ± 0.01	1.69 ± 0.01
C=C=CC.CC=O	2.49 ± 0.01	0.76 ± 0.01
C=CC=C.C=CO	2.84 ± 0.01	0.60 ± 0.01


Start: C=COC(/C=C/CF)CC
CC/C=C/C(CF)CC=O	1.32 ± 0.03	-0.70 ± 0.03
CC/C=C\C(CF)CC=O	1.38 ± 0.03	-0.63 ± 0.03
C=C=O.CC/C=C/CCF	2.15 ± 0.03	0.23 ± 0.03
C/C=C\C=C\CF.CC=O	2.18 ± 0.03	0.14 ± 0.03
CC=O.CCC=C=CCF	2.54 ± 0.03	0.78 ± 0.03
C/C=[O+]\[C-](/C=C/CF)CC	2.54 ± 0.03	1.71 ± 0.09
CCC1=CC(CF)CCO1	2.93 ± 0.03	-1.12 ± 0.03


Start: C=COC(Br)/C=C/Cl
O=CCC(Cl)/C=C/Br	1.55 ± 0.03	-0.70 ± 0.02
C=C=O.ClC/C=C/Br	2.42 ± 0.02	0.28 ± 0.02
CC=O.ClC=C=CBr	2.65 ± 0.02	0.98 ± 0.02
C#CC(Br)OC=C.Cl	3.55 ± 0.02	1.48 ± 0.02
C[C@H]1O[C@@H](Br)C=C1Cl	3.64 ± 0.02	-1.02 ± 0.02


Start: C=COC/C=C/N
C=CC(N)CC=O	1.37 ± 0.02	-0.57 ± 0.02
C=C=O.C=CCN	2.00 ± 0.02	0.44 ± 0.02
N[C@H]1C[C@@H]2OC[C@H]12	3.63 ± 0.02	0.51 ± 0.02


Start: C=COC/C=C/O
C=CC(O)CC=O	1.38 ± 0.01	-0.69 ± 0.01
C=C=O.C=CCO	2.22 ± 0.01	0.42 ± 0.01
C=C=CO.CC=O	2.66 ± 0.01	0.92 ± 0.01
C=COCCC=O	2.76 ± 0.01	-0.37 ± 0.01
C#C.O/C=C/CO	3.56 ± 0.01	1.47 ± 0.01
O[C@H]1C[C@@H]2OC[C@H]12	3.66 ± 0.01	0.48 ± 0.01


Start: C=COC(N)/C=C/SC
CSC(/C=C/N)CC=O	1.01 ± 0.03	-0.65 ± 0.03
CC=O.CS/C=C/C=N	1.23 ± 0.03	-0.05 ± 0.03
C=CO.CS/C=C/C=N	1.44 ± 0.03	0.35 ± 0.03


Start: C=COC(/C=C/CN)C(C)C
CC(C)/C=C/C(CN)CC=O	1.44 ± 0.03	-0.69 ± 0.03
C=CC.C=CO/C=C/CCN	2.75 ± 0.03	1.15 ± 0.03